Computed barriers for different R in [R]C=C=O with methyl vinyl ether (addition) (gas phase, no zero-point energy; relative to separate molecules; closed-shell steps only; lowest routes found)

R = 2-oxopropyl: C=COC.CC(=O)CC=C=O → COCCOC#CCC(C)=O

| R | barrier (kcal/mol) | reaction energy (kcal/mol) |
|---|---|---|
| H | 57.0 ± 0.3 | 22.8 ± 0.3 |
| acetamido | 53.6 ± 0.8 | 20.9 ± 0.8 |
| cyanomethyl | 55.6 ± 0.7 | 19.4 ± 0.7 |
| 2-oxopropyl | 54.2 ± 0.5 | 19.6 ± 0.5 |
| dimethylphosphino | 53.1 ± 0.7 | 19.9 ± 0.7 |
| fluoromethyl | 54.1 ± 0.6 | 21.3 ± 0.6 |